Computed reactant, transition state and product (electronic energies, gas phase; from a machine-learned potential, ±2 kJ/mol)

BCC(Cl)(CC)CC → BC=C(CC)CC.Cl (loss of hydrogen chloride)

Start (Å)
B 0.05 -2.37 0.58
C 0.56 -1.44 -0.56
C 0.14 0.02 -0.53
Cl 0.99 0.85 -1.92
C 0.56 0.74 0.75
C 2.02 0.57 1.15
C -1.36 0.14 -0.78
C -1.93 1.55 -0.77
H -0.64 -1.99 1.48
H 0.35 -3.52 0.55
H 1.65 -1.54 -0.59
H 0.24 -1.88 -1.51
H -0.09 0.37 1.55
H 0.34 1.80 0.64
H 2.68 0.88 0.34
H 2.24 1.17 2.03
H 2.26 -0.47 1.40
H -1.85 -0.46 -0.01
H -1.57 -0.34 -1.74
H -1.87 2.00 0.21
H -1.41 2.18 -1.48
H -2.98 1.52 -1.06

Saddle point (Å), 175 kJ/mol above the start
B -0.38 -2.71 -0.46
C 0.48 -1.46 -0.19
C -0.04 -0.17 0.11
Cl 0.67 0.46 -2.39
C 0.78 0.84 0.83
C 2.28 0.63 0.86
C -1.48 0.13 -0.12
C -1.86 1.59 -0.27
H -1.55 -2.64 -0.64
H 0.17 -3.76 -0.52
H 1.51 -1.62 0.14
H 0.62 -1.04 -1.34
H 0.36 0.82 1.86
H 0.53 1.82 0.44
H 2.66 0.57 -0.15
H 2.75 1.48 1.36
H 2.56 -0.27 1.41
H -1.98 -0.31 0.75
H -1.81 -0.45 -0.98
H -1.68 2.16 0.64
H -1.31 2.03 -1.09
H -2.93 1.66 -0.49

Product (Å), 43 kJ/mol from the start
B -0.28 -2.35 -1.09
C 0.45 -1.32 -0.22
C -0.13 -0.29 0.45
Cl 1.49 1.25 -2.52
C 0.65 0.68 1.29
C 2.15 0.51 1.33
C -1.60 0.01 0.37
C -1.92 0.97 -0.78
H -1.47 -2.32 -1.23
H 0.33 -3.20 -1.65
H 1.53 -1.42 -0.11
H 1.01 0.33 -1.75
H 0.24 0.61 2.31
H 0.39 1.69 0.95
H 2.59 0.64 0.34
H 2.59 1.26 1.99
H 2.44 -0.47 1.70
H -1.91 0.46 1.32
H -2.18 -0.90 0.24
H -1.33 1.89 -0.70
H -1.70 0.51 -1.73
H -2.97 1.25 -0.77

Changing bonds at start, saddle and product (Å; atoms numbered as listed): C2–H12 1.10, 1.23, 2.32; C3–Cl4 1.83, 2.68, 3.71; Cl4–H12 2.86, 1.83, 1.29